Computed reactions, easiest found (gas phase, electronic energies; closed-shell steps only)

product, barrier, reaction energy (kJ/mol)

From C[C@@H]1C[C@]2(C)C[C@H]1CO2
CC1=C[C@@H](C)[C@H](CO)C1	278 ± 2	27 ± 2
C=C1C[C@@H](CO)[C@H](C)C1	288 ± 2	42 ± 2
C[C@H]1C[C@@H](C)[C@H](C=O)C1	347 ± 8	-7 ± 2
C=C1C[C@@H](C)[C@@H](C)CO1	423 ± 2	45 ± 2
C=C1CC(C(C)C)CO1	429 ± 2	44 ± 2
CC1=CC(C(C)C)CO1	437 ± 8	37 ± 2